Computed reactions and their energies (gas phase, no zero-point energy; reactants and products apart; closed-shell steps only; from a machine-learned potential, ±0.7 kcal/mol)

C#CCC1=CC(=O)OC1=O.C=C/C=C/OC
1. C#CC[C@@]12C(=O)OC(=O)[C@@H]1CC=C[C@H]2OC; ΔE = -35.7 kcal/mol  ([4+2] cycloaddition)
2. C#CCC1=C[C@@]2(OCC=C[C@@H]2OC)OC1=O; ΔE = -9.2 kcal/mol  ([4+2] cycloaddition)
3. C#CC[C@@H]1C(=O)OC(=O)[C@H]1[C@@H](C=C=C)OC; ΔE = -6.0 kcal/mol  (addition)

N=C(S)C1CCOC(O)=N1
1. NC(=S)C1CCOC(O)=N1; ΔE = -12.8 kcal/mol  ([1,3] hydrogen shift)
2. N=C(S)C1CCOC(=O)N1; ΔE = -9.7 kcal/mol  ([1,3] hydrogen shift)
3. C=C.N=C(S)/C=N/C(=O)O; ΔE = 28.9 kcal/mol  (retro-[4+2] cycloaddition)
4. N=C(S)C(CCO)N=C=O; ΔE = 5.8 kcal/mol
5. N[C@@]1(S)[C@@H]2CCOC(=O)N21; ΔE = 14.1 kcal/mol
6. N=C=S.OC1N=CCCO1; ΔE = 22.5 kcal/mol

CBC.COCC1=CC(=O)OC1=O
1. COC/C(C=O)=C/C(=O)OB(C)C; ΔE = -31.0 kcal/mol
2. COCC1C=C(OB(C)C)OC1=O; ΔE = -39.9 kcal/mol  (addition)
3. COCC1=C(OB(C)C)OC(=O)C1; ΔE = -41.1 kcal/mol  (addition)

CC(=O)OC1=CC(=O)OC1=O.CN
1. CNC(=O)/C=C(/OC(C)=O)C(=O)O; ΔE = -17.2 kcal/mol
2. CNC1(OC(C)=O)C=C(O)OC1=O; ΔE = -1.0 kcal/mol  (addition)
3. CC(=O)OC1=CC(O)(CN)OC1=O; ΔE = -11.8 kcal/mol  (addition)

NN.O=C1C=C([SiH3])C(=O)O1
1. NNC(=O)/C([SiH3])=C\C(=O)O; ΔE = -18.5 kcal/mol
2. NNC1(O)C=C([SiH3])C(=O)O1; ΔE = -11.4 kcal/mol  (addition)
3. NN[SiH2]C1=CC(=O)OC1=O.[H][H]; ΔE = -8.9 kcal/mol
4. NNC1C(=O)OC(O)=C1[SiH3]; ΔE = -2.4 kcal/mol  (addition)

CC(=N)C[OH+][B-](F)(F)F
1. CC(=N)CF.OB(F)F; ΔE = 29.8 kcal/mol

COc1ccc(/C=N/O)cc1
1. COc1ccc(/C=[NH+]/[O-])cc1; ΔE = 12.3 kcal/mol  ([1,2] hydrogen shift)
2. COc1ccc(C#N)cc1.O; ΔE = -30.6 kcal/mol  (loss of water)
3. COc1ccc(CN=O)cc1; ΔE = 18.9 kcal/mol  ([1,3] hydrogen shift)

CCO.COC1=CC(=O)OC1=O
1. CCOC1(O)OC(=O)C=C1OC; ΔE = -7.0 kcal/mol  (addition)
2. CCOC1(OC)CC(=O)OC1=O; ΔE = -14.2 kcal/mol  (addition)
3. CC[C@@H]1C(=O)OC(=O)[C@@]1(O)OC; ΔE = -24.7 kcal/mol
4. CCOC(=O)OC(=O)/C=C/OC; ΔE = -9.6 kcal/mol

Cl[C@@H]1O[C@]2(Cl)CC[C@H]12
1. O=C(Cl)CC/C=C\Cl; ΔE = -29.2 kcal/mol
2. ClC1=CCC1.O=CCl; ΔE = 7.8 kcal/mol  (retro-[2+2] cycloaddition)

C=CC(=C)C.O=C1C=C(Cl)C(=O)O1
1. CC1=CC[C@@]2(Cl)C(=O)OC(=O)[C@H]2C1; ΔE = -45.1 kcal/mol  ([4+2] cycloaddition)
2. CC1=CC[C@@H]2C(=O)OC(=O)[C@]2(Cl)C1; ΔE = -45.2 kcal/mol  ([4+2] cycloaddition)
3. CC1=CCC2(C=C(Cl)C(=O)O2)OC1; ΔE = -18.2 kcal/mol  ([4+2] cycloaddition)
4. C=C=C(C)CC1(O)C=C(Cl)C(=O)O1; ΔE = 5.6 kcal/mol  (addition)
5. C=C(C)[C@@H]1C[C@@H]2C(=O)OC(=C2Cl)O1; ΔE = 47.6 kcal/mol  ([4+2] cycloaddition)
6. C=C[C@@]1(C)COC2=C[C@@]1(Cl)C(=O)O2; ΔE = 52.3 kcal/mol  ([4+2] cycloaddition)
7. C=C(C)[C@@H]1COC2=C(Cl)[C@H]1C(=O)O2; ΔE = 51.0 kcal/mol  ([4+2] cycloaddition)

C/C=C1/NC1C.S=C=C1C=CS1
1. C[C@@H]1N=C1[C@H](C)[C@H]1CC(=C=S)S1; ΔE = -33.9 kcal/mol  (addition)

CCOC1C=N1.ClC1=CCCS1
1. CCOC1=CN1[C@@H]1CCS[C@H]1Cl; ΔE = 10.0 kcal/mol  (addition)
2. CCOC1=CN1C1(Cl)CCCS1; ΔE = 9.1 kcal/mol  (addition)